Loss of hydrogen: 12 computed examples (gas phase, no zero-point energy; products apart, ions in contact; closed-shell steps only; ±0.5 kcal/mol)

barrier, reaction energy in kcal/mol
- COC(O)N(C)C → COC(=O)N(C)C.[H][H]: 83.2, -0.1
- CC1C=NCCO1 → CC1C=NC=CO1.[H][H]: 109.4, +30.9
- CC(C)CC(C)N=N → CC(CC(C)C)=[N+]=[N-].[H][H]: 55.9, +31.0
- FCC1(CS)CC1 → FCC1(C=S)CC1.[H][H]: 82.4, +33.1
- CCP(N)C(O)OC → CCP(=[NH2+])=C([O-])OC.[H][H]: 85.0, +7.7
- COCC1C=CC=[O+]1 → C[O+]=C=C/C=C\C=O.[H][H]: 80.7, +67.2
- O=C(CNO)C1C=CC1 → O=C(/C=[NH+]/[O-])C1C=CC1.[H][H]: 63.4, +29.0
- CN/C=C(\C)SC → C=C(/C=N/C)SC.[H][H]: 64.3, +31.4
- OC1NC=CCO1 → OC1N=CC=CO1.[H][H]: 71.6, +26.7
- CN(N)C(C)(F)C[SiH](C)C → CN1N[Si](C)(C)CC1(C)F.[H][H]: 48.2, -0.8
- CN(N)[C@H]1OC[C@@H]1N → CN(N)[C]OCC=N.[H][H]: 83.6, +48.5
- [BH3-]/[NH+]=C(\C)CC#N → BN=C(C)CC#N.[H][H]: 44.2, +7.2